Calculated reactions, lowest barriers found (electronic energies, gas phase; reactants and products apart)

# C=C=CCO.C=[N+]=[N-]

| product | barrier (kJ/mol) | reaction energy (kJ/mol) |
|---|---|---|
| OC/C=C1\CCN=N1 | 67 ± 2 | -215 ± 2 |
| OCC=C1CN=NC1 | 67 ± 2 | -195 ± 2 |
| C=C1N=NCC1CO | 68 ± 2 | -218 ± 2 |
| OC/C=C1/CCN=N1 | 73 ± 2 | -218 ± 2 |
| C=C1CC1CO.N#N | 123 ± 2 | -278 ± 2 |
| N#N.OCC=C1CC1 | 124 ± 3 | -276 ± 2 |
| C=NN1C(=C)C1CO | 134 ± 2 | -41 ± 2 |

# C=C=CCC=C.O=[O+][O-]

| product | barrier (kJ/mol) | reaction energy (kJ/mol) |
|---|---|---|
| C=C=CCC1COOO1 | 16 ± 2 | -242 ± 2 |
| C=CCC1OOOC1=C | 27 ± 2 | -295 ± 2 |
| C=CC/C=C1\COOO1 | 27 ± 2 | -282 ± 4 |

# C=C=C[Si](C)(C)C.c1c[nH]cn1

| product | barrier (kJ/mol) | reaction energy (kJ/mol) |
|---|---|---|
| C#CC(C1NC=CN1)[Si](C)(C)C | 173 ± 4 | +57 ± 4 |
| C/C(=C\[Si](C)(C)C)C1C=NC=N1 | 197 ± 4 | -70 ± 4 |

# N#CCC(O)CC#N

| product | barrier (kJ/mol) | reaction energy (kJ/mol) |
|---|---|---|
| C=C=N.N#CCC=O | 221 ± 2 | +184 ± 2 |
| N#C/C=C\CC#N.O | 274 ± 2 | +63 ± 2 |
| C=C=N.N#C/C=C/O | 290 ± 2 | +196 ± 2 |
| N#CCC1CC(=N)O1 | 339 ± 2 | +57 ± 2 |
| N#C[C@H]1C(=N)C[C@@H]1O | 362 ± 3 | +94 ± 2 |
| CC#N.N#CCC=O | 394 ± 2 | +67 ± 2 |
| N#CCC(O)C=C=N | 396 ± 2 | +107 ± 2 |

# C=C=C[Si](C)(C)C.FB(F)F

| product | barrier (kJ/mol) | reaction energy (kJ/mol) |
|---|---|---|
| C=C=CB(F)F.C[Si](C)(C)F | 113 ± 3 | -27 ± 3 |
| C=C(F)C(B(F)F)[Si](C)(C)C | 132 ± 3 | +17 ± 3 |
| C[Si](C)(C)/C=C(\CF)B(F)F | 176 ± 3 | +50 ± 3 |
| C=C=C[Si](C)(C)F.CB(F)F | 181 ± 3 | -26 ± 3 |
| C=C(C)C(B(F)F)[Si](C)(C)F | 219 ± 3 | -163 ± 3 |

# C=C(COC)C1CCO1

| product | barrier (kJ/mol) | reaction energy (kJ/mol) |
|---|---|---|
| C=CC(=C)COC.C=O | 224 ± 9 | +36 ± 2 |
| C=C.C=C(C=O)COC | 280 ± 2 | +13 ± 2 |

# C#CCOC(N)=O

| product | barrier (kJ/mol) | reaction energy (kJ/mol) |
|---|---|---|
| C=C=COC(N)=O | 177 ± 2 | -1 ± 2 |
| C=C=CN.O=C=O | 208 ± 2 | -21 ± 2 |
| C#CCO.N=C=O | 233 ± 2 | +96 ± 2 |
| C=C1COC(=N)O1 | 354 ± 9 | -25 ± 2 |
| NC12OC=C1CO2 | 365 ± 2 | +258 ± 2 |
| C#CC(N)=O.C=O | 390 ± 2 | +118 ± 2 |

# C=C=COC.Oc1ccccc1

| product | barrier (kJ/mol) | reaction energy (kJ/mol) |
|---|---|---|
| CO/C=C(\C)C1C=CC=CC1=O | 135 ± 2 | -83 ± 2 |
| C=C1[C@H](OC)[C@@H]2C=C[C@@]1(O)C=C2 | 150 ± 2 | -33 ± 2 |
| C=C1[C@H]2C=C[C@H](C(O)=C2)[C@H]1OC | 154 ± 2 | -43 ± 2 |
| C#C[C@H](OC)[C@@H]1C=CC=C[C@H]1O | 243 ± 2 | +57 ± 2 |
| C=C=C(OC)C1C=CCC=C1O | 271 ± 2 | +24 ± 2 |
| C=C=C(OC)C1C=CCC(O)=C1 | 272 ± 2 | +29 ± 2 |